Retro-[2+2] cycloaddition, calculated barrier and reaction energy (gas phase, electronic energies; products apart; closed-shell steps only)

(barrier, reaction energy; kcal/mol)
- CC1=NCC1CF → C=CCF.CC#N: 56 ± 2, -1 ± 1
- N=CN1NCB1O → C=N.N=C/N=B/O: 54 ± 2, 12 ± 1
- CNO[C@@]12CN1O[C@H]2N → CNOC1=NC1.NC=O: 39 ± 2, -30 ± 1
- CC1=COC1(F)CF → C#CC.O=C(F)CF: 66 ± 1, 4 ± 1
- CC1(NS)CPC1 → C=C(C)NS.C=P: 62 ± 1, 30 ± 1
- O=C1N=CC1O → C#N.O=C=CO: 42 ± 1, 20 ± 1